Isomers by computed energy, kJ/mol (electronic energies, gas phase; best shapes found)

C#CCCC(=O)CN < C#CC/C=C(\O)CN < C#CCC/C(O)=C\N < C=C=COC(=C)CN < NCC1(O)C=C=CC1
0, 37 ± 2, 46 ± 2, 101 ± 2, 190 ± 9